[1,3] hydrogen shift, calculated (gas phase, electronic energies; closed-shell steps only)

(reaction energy, barrier; kcal/mol)
C=CNC(=C=C(N)F)NC>>C=C/N=C(/C=C(/N)F)NC  -20.3 ± 0.7  33.6 ± 0.7
N=C(O)OC1(Cl)CON1>>NC(=O)OC1(Cl)CON1  -22.7 ± 0.7  34.2 ± 0.7
OC=C=C=NN1C=CN1>>O=CC=C=NN1C=CN1  -20.8 ± 0.6  41.4 ± 0.6
O=C=C1BCNC1=S>>O=C=C1BCN=C1S  14.6 ± 0.6  42.4 ± 0.6
COCC(C)OCN=S>>COCC(C)O/C=N/S  -25.2 ± 2.1  46.7 ± 2.1
CN/C=N/C(C)N>>C/N=C/NC(C)N  -1.1 ± 0.5  47.7 ± 0.5
CC([O-])(O)C(F)(F)F>>[CH2-]C(O)(O)C(F)(F)F  37.8 ± 0.6  48.3 ± 0.6
CCC(C)/C=C(\N)NC>>CCC(C)/C=C(\[NH-])[NH2+]C  39.8 ± 0.6  52.1 ± 0.6
O=C1PC(F)C(=O)S1>>O=C1SC(O)=PC1F  9.3 ± 0.6  54.9 ± 0.6
NC1=NCCN1N>>N=C1NCCN1N  0.3 ± 0.5  55.7 ± 0.5
C/N=C/C(N)N>>C/N=[C-]/C(N)[NH3+]  60.3 ± 0.4  62.7 ± 0.4
CC(CCCN)C/C(N)=C\F>>CC(CCCN)CC(=N)CF  -3.0 ± 0.8  63.1 ± 0.8
S=C=C=C1OC=C[SiH]1Cl>>S=C=Cc1occ[si]1Cl  12.1 ± 0.7  64.4 ± 0.8
CC(S)C/C(=C\S)N[SiH3]>>C[C@@H](S)C[C@@H](C=S)N[SiH3]  7.2 ± 0.6  64.9 ± 0.6
C=C(N)C(C)(P)OC>>COC(C)(P)C(C)=N  -3.2 ± 0.6  65.6 ± 0.6
C=C(CN)/N=N/C>>C=NNC(=C)CN  -1.8 ± 0.5  65.6 ± 0.5
C=C1CS[C@@H](C)N=N[C@@]1(C)F>>C=C1CSC(C)=NNC1(C)F  -17.6 ± 0.8  65.9 ± 0.8
CCC1=CP(C)CC(C)=N1>>C=C1CP(C)C=C(CC)N1  2.5 ± 0.7  66.2 ± 0.7
CC(S)C/C(=C\S)N[SiH3]>>C[C@@H](S)C[C@H](C=S)N[SiH3]  7.8 ± 0.6  67.3 ± 0.6
CC(Br)(Br)[C@@]1(N)C[C@H]1O>>CC(Br)(Br)[C@@]1([NH3+])[CH-][C@H]1O  64.3 ± 0.6  70.0 ± 0.6
CCCC(S)C=O>>CCC/C(S)=C\O  6.7 ± 0.5  70.5 ± 0.5
CCCC(S)C=O>>CCC/C(S)=C/O  3.4 ± 0.5  70.5 ± 0.5
C/N=C(\Cl)C(C)CCO>>CN/C(Cl)=C(\C)CCO  9.5 ± 0.6  75.9 ± 0.6
C=C1NC=C=CS1>>C=C1N=CC=CS1  -40.7 ± 0.5  77.8 ± 0.6
NB/C(O)=N/C(O)Cl>>N/B=C(/O)NC(O)Cl  44.4 ± 0.6  86.0 ± 0.6